Isomers by computed energy, kJ/mol (gas phase, no zero-point energy; best shapes found)

isomer,energy
Cc1cnc(Cl)[nH]c1=O,0
Cc1cnc(Cl)nc1O,4 ± 3
Cc1c[nH]c(Cl)nc1=O,33 ± 3
Cn1c(Cl)nccc1=O,35 ± 3
CC1C=NC(Cl)=NC1=O,116 ± 3
C/C=C\N=C(\Cl)N=C=O,128 ± 3
C/C=C1\N=C(Cl)N=CO1,156 ± 3

isomer,energy
C=C(S)N(N)[Si](C)(C)N,0
CN(N)C(=S)[Si](C)(C)N,3 ± 3
C[Si](C)(N)C1(S)CN1N,105 ± 3

isomer,energy
COC1=CC(C)(C)C1=S,0
COC(=C=S)C=C(C)C,36 ± 3
C=[O+]/C(C=C(C)C)=C/[S-],139 ± 9

isomer,energy
C#C[CH-]C#N,0
[C-]#CCC#N,70 ± 2
N#CC1[C-]=C1,115 ± 2
C#C[C-]=C=N,115 ± 1
C#CC1[C-]=N1,201 ± 2